Computed activation energies (gas phase, electronic energies; relative to separate molecules; closed-shell steps only)

C=C[C@]1(Cl)CCC[C@@H]1C
1. C=CC1=C(C)CCC1.Cl; barrier 52.8 ± 0.6 kcal/mol
2. C=CC1=CCCC1C.Cl; barrier 53.1 ± 0.6 kcal/mol
3. C=CCCC/C(Cl)=C/C; barrier 57.3 ± 0.6 kcal/mol
4. C[C@H]1[C@@H]2CC[C@@]1(Cl)[C@@H]2C; barrier 75.7 ± 2.1 kcal/mol

C=COC(=O)Cl.CC(P)C=O
1. C[C@H](P)[C@H](CC=O)OC(=O)Cl; barrier 36.5 ± 0.8 kcal/mol
2. C=CO[C@H](Cl)OP[C@@H](C)C=O; barrier 65.4 ± 0.8 kcal/mol
3. C=CO[C@H](Cl)OP[C@H](C)C=O; barrier 66.0 ± 0.8 kcal/mol
4. C[C@H](P)[C@@H](O)C[C]OC(=O)Cl; barrier 69.1 ± 0.8 kcal/mol

C[C@]12CCO[C@@]1(Br)CN=N2
1. Br.CC12CCOC1=CN=N2; barrier 49.1 ± 0.7 kcal/mol
2. CC1(CCO)N=NC=C1Br; barrier 66.3 ± 0.8 kcal/mol
3. CCOC1(Br)C=NN=C1C; barrier 79.4 ± 0.8 kcal/mol
4. C=C[C@]1(C)N=NC[C@@]1(O)Br; barrier 83.7 ± 0.7 kcal/mol
5. BrC12C=NN=C1CCO2.C; barrier 94.7 ± 0.7 kcal/mol
6. C/C1=N/N=C\C(Br)OCC1; barrier 109.6 ± 0.8 kcal/mol

C[C@]1(O)O[C@@H](S)C=C1S
1. CC(O)(O)/C(S)=C\C=S; barrier 39.3 ± 0.6 kcal/mol
2. CC(=O)/C(S)=C\C(O)S; barrier 47.3 ± 0.6 kcal/mol
3. CC1(O)OC=CC1=S.S; barrier 50.5 ± 0.6 kcal/mol
4. C=C(O)/C(S)=C\C(O)S; barrier 66.2 ± 0.6 kcal/mol
5. C=C1OC(S)C=C1S.O; barrier 68.3 ± 0.6 kcal/mol
6. C[C@]12O[C@@H](S)C[C@@]1(S)O2; barrier 68.7 ± 0.7 kcal/mol
7. CC(=O)OC(S)/C=C/S; barrier 76.6 ± 0.7 kcal/mol

C/C=C(/C)C#CSC
1. C=CC(C)=C=CSC; barrier 47.3 ± 0.6 kcal/mol
2. C=C/C(C)=C/[C]SC; barrier 57.0 ± 0.6 kcal/mol
3. C=[S+]/[C-]=C/C(C)=C\C; barrier 68.4 ± 0.6 kcal/mol

CC1=CCSCC1=O
1. C=CC1(C)SCC1=O; barrier 63.0 ± 2.1 kcal/mol
2. CC1=CCSC=C1O; barrier 66.5 ± 0.6 kcal/mol
3. CC1=C(O)CSC=C1; barrier 74.8 ± 0.6 kcal/mol
4. C=CC(C)C(=O)C=S; barrier 78.0 ± 0.6 kcal/mol

C=CCSCC(C)CC
1. C=CC.CCC(C)C=S; barrier 41.5 ± 0.6 kcal/mol
2. CCC1(C)CCCSC1; barrier 98.0 ± 0.7 kcal/mol
3. CCC1CCCCSC1; barrier 98.9 ± 0.6 kcal/mol

BC1(O)CC1.CC/C=N/NN
1. CC/C=N/[NH+](N)[BH2-]C1(O)CC1; barrier -3.1 ± 0.8 kcal/mol

C=C=N[C@]12C[C@@]1(OC)O2
1. C=C=N[C]CC(=O)OC; barrier 0.3 ± 0.6 kcal/mol
2. C=C=NC(=O)C[C]OC; barrier 8.0 ± 0.7 kcal/mol

OC/C=C/[SiH3].S=C1[C@H]2C[C@@]12Cl
1. OC/C=C/[SiH2]C1CC(Cl)=C1S; barrier 22.9 ± 0.8 kcal/mol
2. O/C=C\[C@H]([SiH3])S[C@@H]1[C@H]2C[C@]21Cl; barrier 24.4 ± 0.8 kcal/mol
3. O/C=C\[C@@H]([SiH3])S[C@@H]1[C@H]2C[C@]21Cl; barrier 25.4 ± 0.8 kcal/mol
4. O/C=C\[C@H]([SiH3])[C@@]1(S)[C@H]2C[C@]21Cl; barrier 29.0 ± 0.8 kcal/mol

C=C1PO/C1=C\S.CCC(C)C=S
1. CCC(C)C1CC2=[PH]3OC23C(S)S1; barrier 13.7 ± 0.9 kcal/mol
2. C=C1PO[C@]1(C=S)SC[C@H](C)CC; barrier 15.7 ± 0.9 kcal/mol
3. C=C1PO[C@]1(C=S)[C@H](S)[C@H](C)CC; barrier 26.3 ± 0.9 kcal/mol

C[C@H](Br)N1OCO[C@@H]1F
1. Br.C=CN1OCOC1F; barrier 41.7 ± 0.6 kcal/mol
2. C[C@H]1OCO[C@H](F)N1Br; barrier 51.6 ± 0.6 kcal/mol